[R]C(Br)CC#N (loss of hydrogen bromide): calculated barriers against R (electronic energies, gas phase; products apart; closed-shell steps only; lowest routes found; machine-learned potential)

R = fluoromethyl: N#CCC(Br)CF → Br.N#C/C=C/CF

| R | barrier (kcal/mol) | reaction energy (kcal/mol) |
|---|---|---|
| 4-fluorophenyl | 49.6 ± 0.9 | 15.8 ± 0.8 |
| tert-butyl | 52.9 ± 0.6 | 17.3 ± 0.7 |
| methylsulfinyl | 62.1 ± 0.6 | 18.3 ± 0.6 |
| H | 62.7 ± 0.4 | 20.0 ± 0.4 |
| fluoromethyl | 62.5 ± 0.5 | 19.9 ± 0.5 |